[R]C#C with 1,3-butadiene ([4+2] cycloaddition): computed barriers against R (gas phase, electronic energies; relative to separate molecules; lowest routes found; machine-learned potential, ±0.5 kcal/mol)

R = phenyl: C#Cc1ccccc1.C=CC=C → C1=CCC(c2ccccc2)=CC1

barrier, reaction energy (kcal/mol)
R = fluoro, 23, -79
R = tert-butyl, 26, -56
R = acetyl, 18, -65
R = H, 24, -60
R = phenyl, 24, -58